[3,3] sigmatropic shift: 12 computed examples (gas phase, no zero-point energy; closed-shell steps only; from a machine-learned potential)

(barrier; kcal/mol)
NOC(=O)CC(N)/N=C/F | C=C(ON)OC(F)/N=C/N | 46.8 ± 0.7
C[C@H](C=S)OC#C[C@@H]1CN1 | C/C=C/SC(=C=O)C1CN1 | 11.4 ± 0.7
C=C=N[C@](C)(C(=O)O)[C@@H](O)F | C/C(=C(\O)OCC#N)C(O)F | 43.5 ± 0.8
C=C=CC1(CC=O)CC=C=N1 | C=C1C=C(CC=O)CC1C#N | 7.6 ± 2.1
Cn1ccc(=O)o1 | C/N=C/C1OC1=O | 49.9 ± 2.1
NOC(=O)CC(N)/N=C/F | C=C(ON)OC(F)/N=C\N | 52.9 ± 0.7
C=C(C)C(C)N1C=C1C | C/C=C(/C)CC1N=C1C | 17.6 ± 0.6
C=NOC1(C)NOC=C1N | CC1=C(N)C(CN=O)ON1 | 31.1 ± 0.8
C#CC(=C=CC)ONC#CC | C#CC(=O)/C(=C/C)C(C)=C=N | 11.8 ± 0.8
CC=C=NC(C)(Cl)N=O | C/C(Cl)=N\OC(C)C#N | 20.5 ± 0.7
CCc1nc(=S)[nH][nH]c1=O | CCc1nc(=N)soc1=N | 65.7 ± 0.8
C#CC(=C=CC)ONC#CC | C#CC(=O)/C(=C\C)C(C)=C=N | 8.4 ± 0.8